Calculated reactions, lowest barriers found (electronic energies, gas phase; reactants and products apart; closed-shell steps only; machine-learned potential)

**C=C(S)C(C)=N.CB(S)C=O**

| product | barrier (kcal/mol) | reaction energy (kcal/mol) | kind |
|---|---|---|---|
| CB(S)C(O)CC(=S)C(C)=N | 12 ± 1 | -21 ± 1 | addition |
| CB(S)COCC(=S)C(C)=N | 30 ± 1 | -6 ± 1 | addition |
| C=C(SB(C)S)C(C)=N.C=O | 34 ± 1 | -16 ± 1 |  |

* * *

**CC(C)=C(C)P(N)O**

| product | barrier (kcal/mol) | reaction energy (kcal/mol) | kind |
|---|---|---|---|
| C/C(C(C)C)=[P+](\N)[O-] | 50 ± 1 | +6 ± 1 | [1,4] hydrogen shift |
| CC(C(C)C)=P(=N)O | 63 ± 1 | +28 ± 1 | [1,4] hydrogen shift |
| CC=C(C)C.N=PO | 73 ± 1 | +17 ± 1 |  |

* * *

**CC/C(C)=N\OC**

| product | barrier (kcal/mol) | reaction energy (kcal/mol) | kind |
|---|---|---|---|
| C=C(CC)NOC | 67 ± 1 | +15 ± 1 | [1,3] hydrogen shift |
| C.C/C=C(/C)N=O | 79 ± 2 | +23 ± 1 | loss of methane |

* * *

**CNN1CC(=O)C1**

| product | barrier (kcal/mol) | reaction energy (kcal/mol) | kind |
|---|---|---|---|
| C=C=O.C=NNC | 31 ± 1 | +8 ± 1 | retro-[2+2] cycloaddition |
| CN.O=C1C=NC1 | 50 ± 1 | -2 ± 1 | loss of methylamine |
| C=NCC(=O)NC | 62 ± 1 | -47 ± 1 |  |

* * *

**C=C1[C@H](N)[C@H]1CC**

| product | barrier (kcal/mol) | reaction energy (kcal/mol) | kind |
|---|---|---|---|
| CC/C=C(/C)C=N | 32 ± 2 | -27 ± 1 |  |
| C=CC(C=N)CC | 68 ± 1 | -21 ± 1 |  |

* * *

**F/C=C1/NCS1.OC=C1CCC1**

| product | barrier (kcal/mol) | reaction energy (kcal/mol) | kind |
|---|---|---|---|
| OCC1(C(F)C2=NCS2)CCC1 | 27 ± 1 | -40 ± 1 | addition |